Calculated reactions, lowest barriers found (gas phase, no zero-point energy; products apart; closed-shell steps only; machine-learned potential)

reaction, barrier, reaction energy (eV)
O=CC1=NNCC1>>O=CC1=CC[NH2+][N-]1,2.70 ± 0.02,1.82 ± 0.02
O=CC1=NNCC1>>[O-]/C=C1\CCN=[NH+]1,2.80 ± 0.02,0.80 ± 0.02
O=CC1=NNCC1>>[C-]#[O+].[C]1CCNN1,3.16 ± 0.02,1.90 ± 0.02
O=CC1=NNCC1>>C/C=C(/C=O)N=N,3.42 ± 0.02,0.96 ± 0.02
O=CC1=NNCC1>>C=CC(C=O)N=N,3.48 ± 0.02,1.32 ± 0.02
O=CC1=NNCC1>>C=N.N#CCC=O,3.94 ± 0.02,0.52 ± 0.02
O=CC1=NNCC1>>O/C=C1\CCN=N1,4.13 ± 0.02,0.47 ± 0.02
O=CC1=NNCC1>>[O-]/C=C1\CC=[NH+]N1,4.36 ± 0.02,2.44 ± 0.09
O=CC1=NNCC1>>O=CC1CCN=N1,5.10 ± 0.09,0.35 ± 0.02
FC(F)(F)C1=NNCC1>>FC(F)(F)C1C[CH-][NH+]=N1,2.47 ± 0.03,0.89 ± 0.03
FC(F)(F)C1=NNCC1>>FC(F)(F)C1=CC[NH2+][N-]1,2.61 ± 0.03,1.71 ± 0.03
FC(F)(F)C1=NNCC1>>FC(F)(F)[C-]1CCN=[NH+]1,2.89 ± 0.03,0.96 ± 0.03
FC(F)(F)C1=NNCC1>>C=[NH+][N-]C(=C)C(F)(F)F,2.89 ± 0.03,1.60 ± 0.03
FC(F)(F)C1=NNCC1>>C/C=C(\N=N)C(F)(F)F,3.58 ± 0.03,0.85 ± 0.03
FC(F)(F)C1=NNCC1>>C=CC(N=N)C(F)(F)F,3.66 ± 0.03,0.95 ± 0.03
SC1=NNCC1>>S=C1CCNN1,1.54 ± 0.02,-0.15 ± 0.02
SC1=NNCC1>>SC1=CC[NH2+][N-]1,2.58 ± 0.02,1.69 ± 0.02
SC1=NNCC1>>C=[NH+][N-]C(=C)S,2.75 ± 0.02,1.64 ± 0.02
SC1=NNCC1>>CCNN=C=S,3.37 ± 0.02,0.42 ± 0.02
SC1=NNCC1>>C/C=C(/S)N=N,4.14 ± 0.02,0.74 ± 0.02
c1ccc(CC2=NNCC2)cc1>>C=[NH+][N-]C(=C)Cc1ccccc1,2.86 ± 0.04,1.67 ± 0.04
c1ccc(CC2=NNCC2)cc1>>C/C=C(/Cc1ccccc1)N=N,3.69 ± 0.04,0.82 ± 0.04
c1ccc(CC2=NNCC2)cc1>>C=CC(Cc1ccccc1)N=N,3.70 ± 0.04,1.06 ± 0.04
C1CC(C2CO2)=NN1>>O=CCC1=NNCC1,2.00 ± 0.09,-0.94 ± 0.02
C1CC(C2CO2)=NN1>>O=C/C=C1/CCNN1,2.29 ± 0.09,-0.89 ± 0.02
C1CC(C2CO2)=NN1>>[CH-]1C[C@H]([C@H]2CO2)N=[NH+]1,2.66 ± 0.02,1.14 ± 0.02
C1CC(C2CO2)=NN1>>C1=C(C2CO2)[N-][NH2+]C1,2.74 ± 0.02,1.73 ± 0.02
C1CC(C2CO2)=NN1>>CC(=O)C1=NNCC1,2.78 ± 0.09,-1.33 ± 0.02
COc1ccc(C2=NNCC2)cc1>>C=[NH+][N-]C(=C)c1ccc(OC)cc1,2.94 ± 0.04,1.72 ± 0.04
[SiH3]C1=NNCC1>>[SiH3]C1C[CH-][NH+]=N1,2.55 ± 0.02,1.19 ± 0.02
[SiH3]C1=NNCC1>>[SiH3]C1=CC[NH2+][N-]1,2.59 ± 0.02,1.65 ± 0.02
[SiH3]C1=NNCC1>>[SiH2]=C1CCNN1,2.60 ± 0.02,1.43 ± 0.02
[SiH3]C1=NNCC1>>[SiH3][C-]1CCN=[NH+]1,2.82 ± 0.02,0.87 ± 0.02
[SiH3]C1=NNCC1>>[C-]#[N+]NCC[SiH3],2.83 ± 0.02,1.38 ± 0.02
[SiH3]C1=NNCC1>>C=[NH+][N-]C(=C)[SiH3],2.89 ± 0.02,1.68 ± 0.02
[SiH3]C1=NNCC1>>[SiH3]N1C=CCN1,3.27 ± 0.09,0.12 ± 0.02
[SiH3]C1=NNCC1>>C/C=C(/[SiH3])N=N,3.60 ± 0.02,0.94 ± 0.02
N#Cc1ccc(C2=NNCC2)cc1>>C=[NH+][N-]C(=C)c1ccc(C#N)cc1,2.94 ± 0.04,1.70 ± 0.04